Computed barriers for different R in [R]C(C)=N with ammonia (electronic energies, gas phase; reactants and products apart; closed-shell steps only; lowest routes found)

R = cyclobutyl: CC(=N)C1CCC1.N → C.N=C(N)C1CCC1

| R | barrier (kJ/mol) | reaction energy (kJ/mol) |
|---|---|---|
| isopropyl | 338 ± 2 | -20 ± 2 |
| H | 357 ± 1 | -23 ± 1 |
| cyclobutyl | 359 ± 2 | -20 ± 2 |
| 2-thienyl | 364 ± 3 | -13 ± 3 |
| methoxymethyl | 368 ± 2 | -21 ± 2 |